Computed reactions, easiest found (gas phase, no zero-point energy; relative to separate molecules; from a machine-learned potential)

# CC1=NCC=C1.N#CC1=CNS1
  C=C1C=CCN1C1(C#N)CNS1   Ea = 175 ± 4 kJ/mol; ΔE -22 ± 4 kJ/mol
  CC1=NC[C@@H]2N=C=C3SN[C@@H]3[C@H]12   Ea = 205 ± 4 kJ/mol; ΔE +130 ± 4 kJ/mol

---

# CC(CO)OCl.CP1SC=C1F
  C[C@@H](CO)O[C@@]1(F)[C@@H](Cl)SP1C   Ea = 149 ± 9 kJ/mol; ΔE -271 ± 4 kJ/mol
  C[C@@H](CO[C@@]1(F)CSP1C)OCl   Ea = 224 ± 4 kJ/mol; ΔE -108 ± 4 kJ/mol

---

# CC1=C(NN)C(S)N=C1
  CC1=C(NN)C([S-])[NH+]=C1   Ea = 103 ± 3 kJ/mol; ΔE +12 ± 3 kJ/mol
  Cc1c[nH]c(S)c1NN   Ea = 154 ± 3 kJ/mol; ΔE -48 ± 3 kJ/mol